Calculated relative energies of isomers, kcal/mol (gas phase, no zero-point energy; best shapes found; from a machine-learned potential)

isomer,energy
O=C1CCCCCO1,0.0
C=CCCCC(=O)O,4.1 ± 0.3
O=C1CCCC1CO,5.2 ± 0.3
CCCC1COC1=O,12.0 ± 0.3
O[C@@]12CCC[C@@H]1CO2,19.0 ± 0.3

isomer,energy
C=C/C=C(/N)C#N,0.0
C=C1C=C(N)C1=N,18.8 ± 0.5
C#C/C=C(/N)C=N,26.1 ± 0.5
C=C1C=C(N)[C]N1,28.0 ± 0.5
C=C=CC(=N)C=N,30.3 ± 0.5
C=C=CC(N)=C=N,45.3 ± 0.5
C=C=CC1(N)C=N1,57.8 ± 0.5

isomer,energy
CC(=O)NC=N,0.0
CC1(O)N=CN1,33.9 ± 0.4
CC(=O)N1CN1,50.6 ± 0.4
CC1=NCN1O,72.4 ± 0.4
CC12NCN1O2,80.3 ± 0.4

isomer,energy
O=C(F)C(=P)Br,0.0
FC12O[PH]1=C2Br,15.3 ± 0.4
FC1=[O+][P-]C1Br,40.4 ± 2.0

isomer,energy
Cc1cccc([SiH3])c1,0.0
[SiH3]C1=C[C@@H]2C[C@@H]2C=C1,37.1 ± 0.6
CC1=CC=C[C@@H]2[SiH2][C@H]12,38.0 ± 0.6
CC1=C[C@@H]2[SiH2][C@@H]2C=C1,39.4 ± 0.6
CC1=CCC=C2[SiH2]C12,54.0 ± 0.6
C[C@@H]1C=C[C@H]2[SiH2]C2=C1,56.3 ± 0.6
CC1=C=C([SiH3])C=CC1,73.3 ± 0.6

isomer,energy
CC(=O)C(=C=C=S)NS,0.0
CC1(O)SN=C1C=C=S,2.6 ± 0.6
CC(=O)SNC#CC=S,11.7 ± 0.6
CC1(O)SNC1=C=C=S,15.1 ± 0.6

isomer,energy
CC1(C)CN[Si](C)(C)C1=O,0.0
CC1(C)CNC[Si@@]2(C)O[C@@H]12,25.2 ± 0.7
C[SiH]1CNCC(C)(C)C1=O,30.3 ± 0.7
C=NC[SiH](C)C(=O)C(C)C,44.4 ± 0.7
C=NC[SiH](C)C(O)=C(C)C,45.8 ± 0.7
C[Si@@H]1CN2CC(C)(C)[C@]21O,60.0 ± 0.7

isomer,energy
CC(=S)C1(S)CCC(=O)B1N,0.0
CC(=S)C1(S)CC=C(O)B1N,2.5 ± 0.8
CC(=S)C1(CCC=O)SB1N,4.0 ± 0.8
C=CC(S)(B(N)C=O)C(C)=S,22.9 ± 0.8
CC(=S)/C(S)=C\CC(=O)BN,23.9 ± 0.8

isomer,energy
CCB(/C=C(\C)CCl)CC,0.0
CCC(C)B/C=C(\C)CCl,6.7 ± 0.7
B[C@@H](C(=C)CCl)[C@H](C)CC,18.9 ± 0.7

isomer,energy
C=NC(F)C/C=C/O,0.0
CN1[C@@H](F)C[C@@H]1C=O,1.8 ± 0.6
O=CCN1CCC1F,2.6 ± 0.6
O[C@@H]1CN2[C@@H]1C[C@@H]2F,19.1 ± 0.6